Computed reactant, transition state and product (gas phase, electronic energies; ±0.8 kcal/mol)

NCNCC1=C(F)CC(=O)C1 → C=N.NCC1=C(F)CC(=O)C1

Start (Å)
N 0.61 -3.13 -1.65
C -0.41 -2.15 -1.95
N -0.19 -0.84 -1.34
C -0.54 -0.80 0.08
C -0.20 0.53 0.65
C -1.05 1.42 1.17
F -2.37 1.25 1.26
C -0.44 2.68 1.67
C 1.04 2.44 1.38
O 1.93 3.20 1.64
C 1.20 1.08 0.71
H 0.58 -3.41 -0.68
H 1.52 -2.72 -1.82
H -1.37 -2.59 -1.64
H -0.44 -2.00 -3.03
H -0.75 -0.15 -1.83
H -1.59 -1.03 0.26
H 0.06 -1.56 0.58
H -0.79 3.57 1.14
H -0.60 2.85 2.74
H 1.65 1.19 -0.28
H 1.88 0.45 1.30

Saddle point (Å), 57.7 kcal/mol above the start
N 0.82 -2.89 -1.81
C -0.50 -2.38 -1.92
N -0.24 -0.96 -1.32
C -0.69 -0.78 0.07
C -0.21 0.51 0.63
C -0.99 1.47 1.15
F -2.32 1.40 1.23
C -0.28 2.67 1.67
C 1.17 2.32 1.34
O 2.11 3.04 1.54
C 1.23 0.93 0.72
H 0.86 -3.59 -1.08
H 0.84 -1.41 -1.38
H -1.30 -2.85 -1.35
H -0.84 -2.20 -2.94
H -0.51 -0.18 -1.92
H -1.77 -0.84 0.12
H -0.27 -1.63 0.62
H -0.58 3.59 1.18
H -0.41 2.80 2.75
H 1.74 0.98 -0.25
H 1.83 0.27 1.35

Product (Å), 17.5 kcal/mol from the start
N 0.64 -4.39 -2.28
C -0.40 -3.66 -2.33
N -0.36 -0.58 -1.32
C -0.67 -0.45 0.11
C -0.20 0.82 0.75
C -0.96 1.77 1.27
F -2.30 1.73 1.34
C -0.25 2.96 1.81
C 1.20 2.59 1.53
O 2.16 3.26 1.80
C 1.25 1.22 0.85
H 0.62 -4.96 -1.43
H 0.64 -0.66 -1.46
H -1.19 -3.65 -1.58
H -0.52 -2.98 -3.17
H -0.67 0.25 -1.81
H -1.75 -0.54 0.23
H -0.22 -1.31 0.61
H -0.51 3.89 1.29
H -0.41 3.12 2.88
H 1.74 1.32 -0.12
H 1.85 0.53 1.44

Bond lengths, start to saddle to product (Å; atoms in order): N1-H13 1.01, 1.54, 3.82; C2-N3 1.46, 1.56, 3.24; N3-H13 2.59, 1.17, 1.01